Lowest calculated barriers found (electronic energies, gas phase; reactants and products apart; from a machine-learned potential, ±0.04 eV)

# C[C@H]1C[C@@]1(P)S.[C-]#[N+]/N=C(\C)Cl

| product | barrier (eV) | reaction energy (eV) | kind |
|---|---|---|---|
| C#N.C/C(Cl)=N/P[C@@]1(S)C[C@@H]1C | 1.64 | -2.43 |  |